Calculated relative energies of isomers, kJ/mol (gas phase, electronic energies; best shapes found)

O=C(NC1CC1)N[N+](=O)[O-] < N=[N+]([O-])OC(=O)NC1CC1 < O=C(/N=[N+](\[O-])O)NC1CC1 < N=C(NC1CC1)O[N+](=O)[O-] < O=C1NN([O-])OCC/C=[NH+]/1
0, 58 ± 3, 60 ± 3, 140 ± 3, 255 ± 9

O=C(O)NC(=O)Nc1ccncc1 < O=C(O)/N=C(/O)Nc1ccncc1 < O=C(O)NC(=O)/N=C1\C=CN=CC1
0, 65 ± 4, 165 ± 4